Calculated relative energies of isomers, kcal/mol (electronic energies, gas phase; best shapes found)

NC1=NSOCNC1  0
NC1(N=S)CNCO1  20 ± 2
C=NCC(N)(O)N=S  27 ± 2
N=C(CNCO)N=S  28 ± 2
SN1NC12CNCO2  41 ± 2

---

C=C(S)/C(C#N)=N/O  0
C=C1SC1(C#N)NO  21 ± 1
N#CC1(NO)CC1=S  32 ± 1
N#CC1([NH2+]O)C=C1[S-]  55 ± 1